Lowest calculated barriers found (electronic energies, gas phase; relative to the pair in contact; products in contact; ±0.04 eV)

Reactions of CC(=O)OCc1ccccc1.[C-]#N
→ CC([O-])(C#N)OCc1ccccc1: ΔE = 0.37 eV   activation energy 0.54 eV
→ CC(=O)OCC1=C[CH-]C=CC1C#N: ΔE = 1.01 eV   activation energy 1.34 eV
→ CC(=O)OCC1=CC(C#N)C=C[CH-]1: ΔE = 1.18 eV   activation energy 1.53 eV
→ C[C]OCc1ccccc1.[N-]=C=O: ΔE = 1.90 eV   activation energy 3.23 eV